Easiest calculated reactions found for CSC(C)=N, by partner (electronic energies, gas phase; relative to separate molecules; machine-learned potential)

formonitrile oxide: CSC1(C)NC=NO1, barrier 13.6 ± 0.6 kcal/mol, ΔE -37.5 ± 0.6 kcal/mol
phenol: CS[C@@](C)(N)[C@@H]1C=CC=CC1=O, barrier 25.1 ± 0.9 kcal/mol, ΔE 6.8 ± 0.9 kcal/mol
isoprene: CSC1(C)CC=C(C)CN1, barrier 32.9 ± 0.7 kcal/mol, ΔE -26.8 ± 0.7 kcal/mol
hydrogen cyanide: C=C(NC=N)SC, barrier 36.1 ± 0.5 kcal/mol, ΔE -4.0 ± 0.5 kcal/mol
ethanol: CCOC(C)(N)SC, barrier 39.8 ± 0.6 kcal/mol, ΔE -9.4 ± 0.6 kcal/mol
methyl vinyl ether: C=C(NC(C)OC)SC, barrier 40.0 ± 0.6 kcal/mol, ΔE -11.8 ± 0.6 kcal/mol
water: CSC(C)(N)O, barrier 42.9 ± 0.4 kcal/mol, ΔE -7.3 ± 0.4 kcal/mol